Calculated reactions and barriers (gas phase, electronic energies; relative to separate molecules; products apart, ions in contact; closed-shell steps only)

C[C:1]1=[N:2]OCS1.S=C1CN1C[OH:3]>>C[C:1]1([O:3]CN2CC2=S)SCO[NH:2]1
broken O3–H4; formed C1–O3, N2–H4
barrier 36.7 ± 0.8 kcal/mol, reaction energy -1.6 ± 0.9 kcal/mol

---

C=C(C)N(N)[CH2:1][O:2]C>>C=C(C)N(N)[CH:1].C[OH:2]
broken C1–O2, C1–H3; formed O2–H3
barrier 59.9 ± 0.6 kcal/mol, reaction energy 50.9 ± 0.6 kcal/mol

CC(=[CH2:1])[N:2](N)[CH2:3][O:4][CH3:5]>>C/C([CH2:1][CH3:5])=[N:2]/N.[CH2:3]=[O:4]
broken N2–C3, O4–C5; formed C1–C5
barrier 85.3 ± 0.6 kcal/mol, reaction energy -0.7 ± 0.6 kcal/mol

---

C/C(=[C:1](/C)N)[CH:2](C)[Br:3]>>C/C([C:1](C)(N)[Br:3])=[CH:2]/C
broken C2–Br3; formed C1–Br3
barrier 22.2 ± 0.6 kcal/mol, reaction energy 4.5 ± 0.6 kcal/mol

C/C([NH2:1])=[C:2](/C)C(C)Br>>CC(=[NH:1])[C@@H:2](C)[C@@H](C)Br
broken N1–H3; formed C2–H3
barrier 61.7 ± 0.6 kcal/mol, reaction energy -1.7 ± 0.6 kcal/mol

C/C(=C(/[CH3:1])[NH2:2])[CH:3](C)[Br:4]>>C/C(C(=[CH2:1])[NH3+:2])=[CH:3]/C.[Br-:4]
broken C1–H5, C3–Br4; formed N2–H5
barrier 77.7 ± 0.6 kcal/mol, reaction energy 52.3 ± 0.6 kcal/mol

C/C(=C(\N)[CH3:1])[CH:2](Br)[CH3:3]>>C/C(C(N)=[CH2:1])=[CH:2]\Br.[CH4:3]
broken C1–H4, C2–C3; formed C3–H4
barrier 80.5 ± 2.1 kcal/mol, reaction energy 22.1 ± 0.6 kcal/mol

---

C/C([NH2:3])=[CH:4]\CS.N=N[C:1](C=O)=[O:2]>>CC(=[NH:3])[C@@H:4](CS)[C@:1](C=O)(N=N)[OH:2]
broken N3–H5; formed C1–C4, O2–H5
barrier 8.1 ± 0.8 kcal/mol, reaction energy -24.6 ± 0.9 kcal/mol

C/C([NH2:3])=[CH:4]\CS.O=CC(=O)[N:2]=[NH:1]>>CC(=[NH:3])[CH:4](CS)[N:2](C(=O)C=O)[NH2:1]
broken N3–H5; formed N1–H5, N2–C4
barrier 22.1 ± 0.8 kcal/mol, reaction energy -36.0 ± 0.9 kcal/mol

C/[C:3](N)=C\[CH2:4]S.N=NC(=O)[CH:1]=[O:2]>>C[C@@:3](N)(/C=[CH:4]/S)[C@@H:1](C(=O)N=N)[OH:2]
broken C4–H5; formed C1–C3, O2–H5
barrier 23.5 ± 0.8 kcal/mol, reaction energy -20.5 ± 0.8 kcal/mol

C/C(=C\CS)[NH2:3].N=N[C:1](C=O)=[O:2]>>C/C(=C\CS)[NH:3][C:1](C=O)(N=N)[OH:2]
broken N3–H4; formed C1–N3, O2–H4
barrier 25.2 ± 0.8 kcal/mol, reaction energy -15.1 ± 0.8 kcal/mol

---

CCC[C@@H]1C[C@@:1]1([Br:2])[CH2:3]C>>CCCC1C/[C:1]1=[CH:3]/C.[BrH:2]
broken C1–Br2, C3–H4; formed Br2–H4
barrier 59.5 ± 0.7 kcal/mol, reaction energy 30.1 ± 0.7 kcal/mol

CCC[C@@H:1]1[CH2:2][C@@:3]1(Br)CC>>CCC[C:1](=[CH2:2])[CH:3](Br)CC
broken C1–H4, C2–C3; formed C3–H4
barrier 71.1 ± 0.6 kcal/mol, reaction energy -7.2 ± 0.6 kcal/mol

CCC[C@@H]1[CH2:1][C@@:2]1(Br)[CH2:3]C>>CCCC([CH3:1])/[C:2](Br)=[CH:3]/C
broken C1–C2, C3–H4; formed C1–H4
barrier 75.9 ± 2.1 kcal/mol, reaction energy -8.6 ± 0.6 kcal/mol

---

CC(=N)[CH:2]([O:1]C)[OH:3]>>CC(=N)[CH:2]=[O:3].C[OH:1]
broken O1–C2, O3–H4; formed O1–H4
barrier 47.7 ± 0.5 kcal/mol, reaction energy 15.9 ± 0.5 kcal/mol

CC([CH:3](O)[O:2][CH3:1])=[NH:4]>>C/C(=[CH:3]/O)[NH2:4].[CH2:1]=[O:2]
broken C1–H5, O2–C3; formed N4–H5
barrier 64.1 ± 0.5 kcal/mol, reaction energy 20.6 ± 0.5 kcal/mol

COC(O)C([CH3:1])=[NH:2]>>COC(O)C(=[CH2:1])[NH2:2]
broken C1–H3; formed N2–H3
barrier 71.7 ± 0.5 kcal/mol, reaction energy 4.6 ± 0.5 kcal/mol

C[O:1][CH:2](O)[C:3](C)=[NH:4]>>C[C:3]#[N:4].C[OH:1].O[CH:2]
broken O1–C2, C2–C3, N4–H5; formed O1–H5
barrier 81.1 ± 0.5 kcal/mol, reaction energy 84.7 ± 0.5 kcal/mol

---

CC[C:1]1(O)N=CC=C(C)[NH:2]1>>CC/[C:1](O)=N/C=C\C(C)=[NH:2]
broken C1–N2
barrier 26.1 ± 0.7 kcal/mol, reaction energy 11.9 ± 0.7 kcal/mol

CC[C:1]1([OH:2])N=CC=C(C)[NH:3]1>>CC[c:1]1nccc(C)[n:3]1.[OH2:2]
broken C1–O2, N3–H4; formed O2–H4
barrier 40.7 ± 0.7 kcal/mol, reaction energy -7.6 ± 0.7 kcal/mol

CCC1(O)[N:1]=CC=C(C)[NH:2]1>>CCC1(O)[NH:1]C=CC(C)=[N:2]1
broken N2–H3; formed N1–H3
barrier 56.8 ± 0.7 kcal/mol, reaction energy -0.1 ± 0.7 kcal/mol

C[CH2:1][C:2]1(O)N=CC=[C:3](C)N1>>C[CH2:1][C:3]1(C)C=CN=[C:2](O)N1
broken C1–C2; formed C1–C3
barrier 61.7 ± 0.8 kcal/mol, reaction energy -5.1 ± 0.7 kcal/mol

CCC1(O)[N:1]=CC=[C:2](C)[NH:3]1>>CC[C@@]1(O)[N:1]2C=C[C@@H:2](C)[N:3]12
broken N3–H4; formed N1–N3, C2–H4
barrier 74.3 ± 0.7 kcal/mol, reaction energy 48.3 ± 0.7 kcal/mol

---

CC1=C(Cl)[CH2:1][C:2](C)(C)[CH2:3][NH:4]1>>CC(C(Cl)=[CH2:1])=[NH:4].C[C:2](C)=[CH2:3]
broken C1–C2, C3–N4
barrier 63.7 ± 0.7 kcal/mol, reaction energy 36.3 ± 0.7 kcal/mol

CC1(C)CN[C:1](C)=[C:2]([Cl:3])[CH2:4]1>>CC1(C)CN[C:1](C)([Cl:3])[CH:2]=[CH:4]1
broken C2–Cl3, C4–H5; formed C1–Cl3, C2–H5
barrier 79.6 ± 0.7 kcal/mol, reaction energy 3.9 ± 0.7 kcal/mol

CC1=[C:1]([Cl:2])[CH2:3]C(C)(C)CN1>>CC1=[NH+]CC(C)(C)[CH:3]=[CH:1]1.[Cl-:2]
broken C1–Cl2, C3–H4; formed C1–H4
barrier 81.4 ± 0.7 kcal/mol, reaction energy 26.3 ± 0.7 kcal/mol

CC1=C(Cl)[CH2:1]C(C)(C)[CH2:2][NH:3]1>>CC(/C(Cl)=[CH:1]\C(C)(C)[CH3:2])=[NH:3]
broken C1–H4, C2–N3; formed C2–H4
barrier 92.2 ± 2.1 kcal/mol, reaction energy 17.7 ± 0.7 kcal/mol

CC1=C(Cl)C[C:1](C)(C)[CH2:2][NH:3]1>>C/C(=C(\Cl)C[CH:1](C)C)[N:3]=[CH2:2]
broken C1–C2, N3–H4; formed C1–H4
barrier 92.4 ± 2.2 kcal/mol, reaction energy 20.5 ± 0.7 kcal/mol